Computed reactions, easiest found (gas phase, electronic energies; products apart; closed-shell steps only; machine-learned potential)

reaction, barrier, reaction energy (kcal/mol)
CC1=C(N)CCN1C>>C=C1[C-](N)CC[NH+]1C,74 ± 1,57 ± 1
CC1=C(N)CCN1C>>CC1C(=N)CCN1C,75 ± 1,-3 ± 1
CC1=C(N)CCN1C>>CN1C[C@@H]2[C@@H](N)[C@@]21C,83 ± 2,40 ± 1
CC1=C(N)CCN1C>>CCN(C)C(C)=C=N,105 ± 1,27 ± 1
C#C/N=C(\C)C(=O)ON>>C=C=NC(=C)C(=O)ON,48 ± 1,-9 ± 1
C/C=C(\C1CC1)C1CO1>>C/C=C(/CC=O)C1CC1,50 ± 2,-22 ± 1
C/C=C(\C1CC1)C1CO1>>CC/C(=C\C=O)C1CC1,62 ± 2,-25 ± 1
C/C=C(\C1CC1)C1CO1>>C/C=C(/C(C)=O)C1CC1,63 ± 2,-30 ± 1
C/C=C(\C1CC1)C1CO1>>C=C/C(=C/CC)C1CO1,63 ± 1,-8 ± 1
C/C=C(\C1CC1)C1CO1>>C=C/C(=C\CO)C1CC1,67 ± 1,-12 ± 1
C#CC(/C=C/C)N(C)SC>>C#C/C=C/CC.C=NSC,46 ± 1,9 ± 1
C#CC(/C=C/C)N(C)SC>>C=C[C@@H]1C(=C)[C@H]1N(C)SC,53 ± 1,2 ± 1
C#CC(/C=C/C)N(C)SC>>CSN(C)C1=CC(C)C=C1,60 ± 1,-40 ± 1
C#CN[C@@H]1N[C@H]1ON>>C=C=N.NOC1C=N1,44 ± 1,11 ± 1
C#CN[C@@H]1N[C@H]1ON>>C#C/N=C/C(N)ON,49 ± 1,-18 ± 1
C#CN[C@@H]1N[C@H]1ON>>N=C=CC(C=N)ON,55 ± 1,-32 ± 1
C#CN[C@@H]1N[C@H]1ON>>C#CN[CH-]/[NH+]=C\ON,55 ± 2,25 ± 1
C#CN[C@@H]1N[C@H]1ON>>NO[C@@]12C[C]N[C@@H]1N2,57 ± 1,-6 ± 1
FC(F)(F)/C(=C/Br)C1CC1>>C=C/C=C(\CBr)C(F)(F)F,57 ± 2,-12 ± 1
C/C(N)=N/SCSC(C)C>>CC(=N)N.CC(C)SC=S,52 ± 1,9 ± 1
C/C(N)=N/SCSC(C)C>>C=C(N)NSCSC(C)C,63 ± 1,13 ± 1
N=CC(=O)C1NO1>>N=COC(=O)C=N,38 ± 2,-58 ± 1
N=CC(=O)C1NO1>>N=CC(=O)NC=O,42 ± 2,-73 ± 1
N=CC(=O)C1NO1>>N=C/C(O)=C1/NO1,76 ± 1,18 ± 1